Ring closure (ring of 4), calculated barrier and reaction energy (gas phase, electronic energies; ±2 kJ/mol)

(barrier, reaction energy; kJ/mol)
CS(=O)C(C=[OH+])CO | C[S+]1OC(O)C1CO | 38 | -47
C=C=NC(=C=S)CN | C=C1N=C(CN)C1=S | 124 | -42
C=C(C(=S)CN)C(C)Cl | CC(Cl)C1=C(CN)SC1 | 120 | -2
CCC(=O)/C(=C(\C)F)N(C)C | CCC1=C(N(C)C)C(C)(F)O1 | 178 | 65
C=C(OCC)/C(C=C=O)=C/S | CCOC1=C(C=C=O)C(S)C1 | 164 | 28
CO/C(C=N)=C\N | COC1=CNC1N | 195 | 94